Loss of acetaldehyde: 11 computed examples (gas phase, no zero-point energy; products apart; closed-shell steps only; from a machine-learned potential)

reaction energy, barrier in kJ/mol
CCOC1(C)CCC=C1C → CC1=C(C)CCC1.CC=O: 26 ± 2, 194 ± 2
CC(=O)O[SiH](C)ON → CC=O.C[Si]1([O-])[NH2+]O1: 174 ± 2, 234 ± 2
CCOC1(C)CCC=C1C → CC1=CCCC1C.CC=O: 33 ± 2, 318 ± 9
C/C=C(/[C@H](C)OCO)[C@@H](C)O → C/C=C/C(C)OCO.CC=O: 53 ± 2, 369 ± 2
CCON=C=C(C)C → CC(C)C#N.CC=O: -221 ± 2, 75 ± 3
CONCCOC(C)O → CC=O.CONCCO: 60 ± 3, 205 ± 3
CC(O)C#CCC[SiH3] → C#CCC[SiH3].CC=O: 64 ± 2, 332 ± 2
CCOC(NC)OCC → CC=O.CCOCNC: 60 ± 3, 262 ± 3
C[C@H](Br)C(=O)N[C@@H](C)O → CC(Br)C(=N)O.CC=O: 119 ± 3, 125 ± 3
C[C@@H](O)C[C@H](O)N(C)N → CC(O)N(C)N.CC=O: 73 ± 3, 412 ± 3
C[C@H](Br)C(=O)N[C@@H](C)O → CC(Br)C(N)=O.CC=O: 67 ± 3, 274 ± 3